Addition, calculated reaction energy and barrier (electronic energies, gas phase; relative to separate molecules; closed-shell steps only; machine-learned potential)

(reaction energy, barrier; kcal/mol)
C=CC(Br)C#N.S=NN1CCS1 → N#C/C(Br)=C\CSNN1CCS1: -15.6 ± 0.8, 24.1 ± 0.9
C#CCC(C)=O.C=CO → C=C(CC=O)CC(C)=O: -46.4 ± 0.4, 27.6 ± 0.4
C#[N+][O-].O=CCc1ccc(Cl)cc1 → O=C(/C=N\O)Cc1ccc(Cl)cc1: -36.1 ± 0.9, 33.3 ± 1.0
C#CCC=O.C#N → C#C/C=C\OC=N: -5.5 ± 0.5, 36.2 ± 0.5
CC(=O)c1ccncc1.F → C/C(O)=C1\C=CN=CC1F: 25.4 ± 0.7, 36.9 ± 0.7
C#N.CSC(C)=O → C=NOC(=C)SC: 49.5 ± 0.5, 69.0 ± 0.5